Calculated start, saddle point and product (electronic energies, gas phase; ±2 kJ/mol)

C=C=C(OC)C(C=O)CC → C=C/C(=C\CC)OC.[C-]#[O+] (loss of carbon monoxide)

22
reactant, positions in Å
C -1.121 2.851 0.627
C -0.403 1.764 0.749
C 0.251 0.636 0.906
O 1.115 0.495 1.968
C 2.462 0.223 1.593
C 0.075 -0.553 -0.013
C 0.946 -0.365 -1.237
O 1.892 -1.052 -1.531
C -1.378 -0.732 -0.464
C -1.563 -1.972 -1.328
H -0.800 3.668 -0.004
H -2.052 2.969 1.167
H 3.015 0.111 2.520
H 2.873 1.054 1.018
H 2.543 -0.695 1.009
H 0.416 -1.446 0.515
H 0.641 0.489 -1.874
H -1.691 0.161 -1.008
H -2.004 -0.788 0.427
H -0.981 -1.909 -2.248
H -1.240 -2.866 -0.796
H -2.608 -2.101 -1.604

22
transition state, 179 kJ/mol above the reactant
C -0.583 2.900 0.264
C -0.100 1.668 0.206
C 0.086 0.495 0.937
O 0.939 0.492 2.016
C 2.312 0.298 1.681
C -0.119 -0.698 0.164
C 0.771 -0.182 -1.228
O 1.784 -0.628 -1.605
C -1.509 -0.955 -0.396
C -1.547 -2.132 -1.360
H -0.380 3.618 -0.519
H -1.213 3.216 1.085
H 2.861 0.315 2.616
H 2.662 1.101 1.031
H 2.468 -0.661 1.183
H 0.347 -1.589 0.584
H 0.326 1.170 -1.001
H -1.857 -0.045 -0.891
H -2.186 -1.133 0.440
H -0.903 -1.961 -2.223
H -1.210 -3.046 -0.870
H -2.557 -2.300 -1.727

22
product, -79 kJ/mol relative to the reactant
C 0.272 2.835 0.419
C -0.285 1.666 0.087
C -0.108 0.439 0.860
O 0.781 0.519 1.916
C 2.125 0.284 1.522
C -0.759 -0.717 0.660
C 1.230 0.064 -2.445
O 2.281 -0.125 -2.080
C -1.796 -1.007 -0.377
C -1.479 -2.283 -1.152
H 0.106 3.717 -0.182
H 0.883 2.929 1.306
H 2.741 0.427 2.405
H 2.438 0.982 0.742
H 2.243 -0.737 1.154
H -0.517 -1.523 1.344
H -0.907 1.603 -0.795
H -1.904 -0.174 -1.070
H -2.765 -1.127 0.117
H -0.542 -2.182 -1.699
H -1.380 -3.133 -0.476
H -2.267 -2.512 -1.867

Changing bonds at start, saddle and product (Å; atoms numbered as listed): C6-C7 1.51, 1.73, 3.77; C7-H17 1.11, 1.44, 3.11; C2-H17 3.10, 1.37, 1.08


C=C(Cl)[C@H](O)[C@@](N)(F)S → C=C(Cl)C(O)C(N)=S.F (loss of hydrogen fluoride)

16
reactant, positions in Å
C 2.266 0.588 0.363
C 1.338 -0.360 0.266
Cl 1.727 -1.904 -0.422
C -0.091 -0.186 0.728
O -0.542 -1.278 1.482
C -1.059 0.106 -0.434
N -0.591 1.153 -1.250
F -1.190 -1.105 -1.139
S -2.695 0.587 0.169
H 2.006 1.537 0.807
H 3.276 0.434 0.015
H -0.115 0.683 1.382
H -0.466 -2.061 0.924
H 0.334 0.962 -1.606
H -1.226 1.338 -2.014
H -2.909 -0.564 0.813

16
transition state, 116 kJ/mol above the reactant
C 2.350 0.712 0.396
C 1.383 -0.194 0.265
Cl 1.660 -1.678 -0.573
C -0.013 -0.007 0.822
O -0.422 -1.050 1.627
C -1.030 0.319 -0.271
N -0.593 0.746 -1.418
F -1.583 -1.751 -0.446
S -2.725 0.575 0.112
H 2.152 1.628 0.934
H 3.338 0.547 -0.005
H 0.017 0.908 1.427
H -0.869 -1.668 1.000
H 0.381 0.647 -1.665
H -1.259 1.024 -2.121
H -2.724 -0.828 -0.000

16
product, -31 kJ/mol relative to the reactant
C 2.422 0.404 0.113
C 1.268 -0.248 -0.002
Cl 1.122 -1.657 -0.993
C -0.008 0.150 0.699
O -0.460 -0.810 1.589
C -1.047 0.620 -0.333
N -0.600 1.615 -1.103
F -2.079 -2.829 0.485
S -2.578 0.031 -0.472
H 2.483 1.263 0.766
H 3.310 0.085 -0.409
H 0.226 1.032 1.301
H -0.740 -1.609 1.123
H 0.364 1.900 -1.073
H -1.198 1.978 -1.824
H -2.425 -1.997 0.218

Changing bonds at start, saddle and product (Å; atoms numbered as listed): C6-F8 1.41, 2.15, 3.69; S9-H16 1.34, 1.41, 2.15; F8-H16 2.66, 1.53, 0.94